Calculated relative energies of isomers, kJ/mol (electronic energies, gas phase; best shapes found)

O=C1CSN=C1Br < BrC1=NS[C@@H]2O[C@H]12 < O=C/C=C(/Br)N=S
0, 111 ± 2, 209 ± 9

---

CNP(C)C(=O)CO < CNP(C)/C(O)=C\O < CNP(C)C1(O)CO1
0, 44 ± 2, 81 ± 2

---

C/P=C1/CC(=O)CC1C < C[C@@H]1C[C@]12CC(=O)P2C < C[C@@H]1C[C@]12C=C(O)P2C ≈ C=P[C@]1(CC=O)C[C@H]1C
0, 84 ± 3, 133 ± 3, 133 ± 3

---

CC(=O)OC/C=C/P(C)C < CP(C)C1=CCC(C)(O)O1 < C=CC(OC(C)=O)P(C)C < C=C1O[C@@H](C)[C@@H](P(C)C)O1 < C=C1OCCC(P(C)C)O1 < C=CC(OC(=C)O)P(C)C
0, 4 ± 3, 8 ± 3, 60 ± 3, 80 ± 3, 123 ± 3